Calculated relative energies of isomers, kcal/mol (gas phase, electronic energies; best shapes found; machine-learned potential, ±0.4 kcal/mol)

O[SiH]1C=CSC1 < OC1[SiH2]C=CS1 < O=C[SiH2]CC=S < O=C[SiH2]/C=C\S < O/C=[SiH]/C=C\S
0.0, 48.8, 62.7, 64.6, 85.9